Loss of methane, calculated (gas phase, electronic energies; products apart; closed-shell steps only)

barrier, reaction energy in eV
C/C(N)=N/C(C)N>>C.CC(=N)/N=C/N  2.46 ± 0.02  0.50 ± 0.02
CNC1(C)CN1C(C)(C)O>>C.CNC1(C)CN1C(C)=O  3.76 ± 0.03  0.03 ± 0.03
C=CCC(C)(C)C(C)N>>C.C=CCC(C)(C)C=N  3.72 ± 0.09  0.62 ± 0.03
CCNC(C)(C)C(C)C>>C.CC/N=C(\C)C(C)C  4.19 ± 0.03  0.45 ± 0.03
C/N=C/CC(C)(F)NF>>C.C/N=C/C/C(F)=N/F  4.45 ± 0.03  0.74 ± 0.03
CC[C@H](CN)[C@@](C)(F)[C@@H](C)N>>C.CC[C@H](CN)[C@@](C)(F)C=N  3.82 ± 0.09  0.65 ± 0.03